Calculated relative energies of isomers, kcal/mol (gas phase, electronic energies; best shapes found; ±0.5 kcal/mol)

C#CC1=C(CBr)CN1  0.0
C#CC1(Br)NCC1=C  3.3
C=C1CN2C(=C)C12Br  8.8
C#CCNC(Br)=C=C  12.9
C=C1C[NH+]2C=[C-]C12Br  54.9

---

CC1(O)CCC(=O)O1  0.0
CC(=O)CCC(=O)O  1.1
CC1(O)CC=C(O)O1  25.1
CC(=O)CC=C(O)O  25.7
CC(O)(O)CC=C=O  30.6

---

C=C1CNC(C)SC1  0.0
CC1C/C(=C\S)CN1  3.1
C=C1CSN(CC)C1  16.6
C=C(CS)C/N=C\C  18.2

---

Cc1occc1S  0.0
CC1OC=CC1=S  4.1
C=CC(=S)CC=O  18.0
CC1S/C1=C/C=O  20.6
CC1OC=C=C1S  60.9

---

Cc1nc(C=N)no1  0.0
C=C=N/C(C=N)=N\O  51.3
C=C=N/C(=C/N)N=O  59.5
C=C=NC1=CNN1O  95.9
C#C/N=C1\CNN1O  98.3

---

O=C1CPCN1  0.0
OC1=NCPC1  10.0
CPCN=C=O  12.5
OC1=CPCN1  21.8
C=PCC(=N)O  25.5
C=NC(=O)CP  29.1
OC12CP1CN2  45.4